Calculated reactions (electronic energies, gas phase; relative to separate molecules; machine-learned potential)

product, barrier (kJ/mol)

# CSC1CNCC1=N
C=S.NC1=CCNC1	200 ± 2
CSC1=C([NH-])C[NH2+]C1	246 ± 2
C[SH+][CH-]CNCC#N	272 ± 2
CSC1CNC=C1N	324 ± 2
CS[C@@H]1[C@@H]2NC[C@]12N	359 ± 2
CS[C@@H]1CN2C[C@]12N	367 ± 2
CSCCNCC#N	390 ± 2
# C=C(C(C=N)=C(C)C)C(C)[SiH3]
C=C1C(C(C)C)=CN[SiH2]C1C	218 ± 3
CC(C)=C(C=N)[C@@]1(C)[SiH2][C@@H]1C	237 ± 3
C#N.C=C(C=C(C)C)C(C)[SiH3]	438 ± 9
# CC1(F)C=C1S.N=NCC1CC1
C[C@@]1(F)[C@@H](S)[C@@H]1N/N=C/C1CC1	100 ± 4
# CC1=C=C(O)[C@@H]2C[C@@H]2C1
CC1=CC(=O)[C@@H]2C[C@@H]2C1	89 ± 2
C=CC/C=C(\O)C#CC	193 ± 2
C[C@@H]1C2=C(O)[C@@H]3C[C@@H]3[C@H]21	289 ± 2
CC1=C=C(O)C(C)C=C1	352 ± 2
# CCC1=C(Cl)C1C
C/C=C(\[C]Cl)CC	147 ± 2
CC=C=C(Cl)CC	183 ± 9
CCC#CC(C)Cl	192 ± 9
C/C=C1C(C)=C\1Cl.[H][H]	319 ± 2
C.C/C=C1C=C\1Cl	381 ± 2
# CO[C@@](C)(N)N[C@@H](C)O
C/C(N)=N/C(C)O.CO	164 ± 3